Isomers by computed energy, kJ/mol (gas phase, no zero-point energy; best shapes found; from a machine-learned potential)

CN1CC(C)(N)NS1 < CNCC(C)(N)N=S < C/[NH+]=C/C(C)(N)N[S-]
0, 82 ± 9, 92 ± 9

---

CCC1=NS[C@@](S)(Br)[C@H]1CF < CC/C(=N/S)C(CF)C(=S)Br < CCC(=N/S)/C(CF)=C(/S)Br
0, 72 ± 3, 85 ± 3

---

CC(=O)NC[C@@]1(Cl)[BH2-][C@@H]1C#[O+] < C[C@@]1(O)NC[C@@]2(Cl)[BH2-][C@]21C#[O+] < CC(=O)[C@]1(C#[O+])[BH2-][C@]1(Cl)CN
0, 50 ± 3, 67 ± 3

---

CP=C=CC(C)N < CPC#CC(C)N < CC(N)C1=P(C)=C1 < CP/C=C1/NC1C < CP=C=[C-]C(C)[NH3+]
0, 7 ± 2, 15 ± 2, 44 ± 2, 196 ± 2

---

CNN1CCNC1 < C=CN(CN)NC < C=NCCNNC
0, 21 ± 2, 45 ± 2

---

C[C@@H]1SSC(=O)[C@@]1(C)F < C=CC(C)(F)C(=O)SS < CC(=S)C(C)(F)C(O)=S
0, 76 ± 3, 90 ± 3